Easiest reactions found, calculated (electronic energies, gas phase; relative to separate molecules; ±3 kJ/mol)

Reactions of FC1=[S+][SiH-]C1.OC1OCNP1

| product | barrier (kJ/mol) | reaction energy (kJ/mol) |
|---|---|---|
| C=C(F)S[SiH-][NH+]1COC(O)P1 | 28 | -88 |